Computed reactions, easiest found (gas phase, no zero-point energy; relative to separate molecules; from a machine-learned potential, ±4 kJ/mol)

**C#CCNC=S.C=C(C)C(=C)F**
  CC1=C(F)CC=C(CNC=S)C1   activation energy 112 kJ/mol, ΔE -258 kJ/mol  ([4+2] cycloaddition)
  C=C(F)C(C)(C)C=C=CNC=S   activation energy 153 kJ/mol, ΔE -105 kJ/mol  (addition)
  C#CCN(C=S)CC(C)C(=C)F   activation energy 284 kJ/mol, ΔE -71 kJ/mol  (addition)